Computed reactions, easiest found (gas phase, no zero-point energy; reactants and products apart; closed-shell steps only; from a machine-learned potential)

product, barrier, reaction energy (kJ/mol)

COC1=CCC1(Cl)C#N
C=C/C(OC)=C(/Cl)C#N	137 ± 3	-23 ± 3
COC1=CC=C1C#N.Cl	263 ± 9	+191 ± 3


N#C[C@]1(CN)S[C@@H]1O
N#CC(S)(C=O)CN	138 ± 2	-18 ± 2
N#C/C(CN)=C(\O)S	226 ± 9	-20 ± 2


C=NOSCO.Cc1coc(O)c1
C=NOSCOC1(O)CC(C)=CO1	144 ± 4	-46 ± 4
C=C1C=C(O)OC1N(C)OSCO	175 ± 4	-22 ± 4


C=NP(C)CO.PCC1N=NO1
CP(CO)NCN1N=C(CP)O1	126 ± 4	-90 ± 4


NC1(OCl)OC1=O
NC(=O)OCl.[C-]#[O+]	74 ± 2	-160 ± 2


C=N/C(Cl)=C/F
FC1CN=C1Cl	149 ± 2	+10 ± 2
C#[N+][C-](Cl)CF	256 ± 2	+132 ± 2
C#[N+]/[C-]=C/F.Cl	275 ± 2	+262 ± 2
C=N/C=C(/F)Cl	473 ± 2	+11 ± 2


CC(C)(CO)C(F)F
CC(C)(C=O)C(F)F.[H][H]	388 ± 3	+112 ± 2
C=O.CC(C)C(F)F	404 ± 3	+83 ± 2
CC1(C(F)F)CC1.O	417 ± 2	+76 ± 2
CC(C)(O)CC(F)F	452 ± 2	-13 ± 2


CC(C)=NN(C)C
C=C(C)NN(C)C	265 ± 2	+32 ± 2
[CH2-][NH+](C)N=C(C)C	342 ± 2	+246 ± 2